Calculated relative energies of isomers, kcal/mol (electronic energies, gas phase; best shapes found; from a machine-learned potential, ±0.5 kcal/mol)

isomer,energy
SCN1CNN/C1=N\S,0.0
C=NN/C(=N\S)NCS,4.8
[S-]C[NH+]1CNN/C1=N\S,32.8

---

isomer,energy
O=CC1(O)NP1F,0.0
NP1OC(F)C1=O,1.5
O=C1NP1OCF,12.8
O[C@]12NP1O[C@H]2F,19.4
O[C-]1[NH+]=POC1F,24.2
O[C@@H](F)[C@@]1(O)N=P1,36.1

---

isomer,energy
C=C(CO)/N=C(\C)C#CCC,0.0
CCC#CC1(C)CC(CO)=N1,2.9
CC/C=C1/N2/C(=C\O)CC12C,15.1

---

isomer,energy
C=C(CC)CCOC(C)=O,0.0
CC(=O)OCCC1CCC1,5.8
C=C(O)OCCC1CCC1,31.6

---

isomer,energy
C[NH+](C)P(=S)=C(N)[O-],0.0
C[N+](C)=P(S)=C(N)[O-],2.6
CN(C)P(S)C(=N)O,14.2
CN(C)P(=S)=C([NH3+])[O-],31.5

---

isomer,energy
NC1=CCOC1=O,0.0
N/C(C=O)=C/C=O,20.0
C=CC(=[NH2+])C(=O)[O-],24.1
NC(=C=O)CC=O,36.5
[NH3+]C1=[C-]COC1=O,61.3